Calculated reaction path (electronic energies, gas phase; ±3 kJ/mol)

CC(=O)OC(C)CB(O)O → C=CC.CC(=O)OB(O)O (loss of propene)

Reactant (Å):
C -2.06 -1.65 -1.17
C -0.69 -1.02 -1.18
O 0.31 -1.55 -1.58
O -0.73 0.20 -0.64
C 0.52 0.96 -0.62
C 0.12 2.34 -0.15
C 1.57 0.31 0.29
B 0.93 -0.45 1.51
O 0.62 0.23 2.65
O 0.64 -1.79 1.47
H -2.02 -2.60 -1.70
H -2.78 -0.98 -1.63
H -2.37 -1.82 -0.14
H 0.88 0.98 -1.65
H -0.24 2.30 0.88
H 0.97 3.00 -0.20
H -0.68 2.74 -0.78
H 2.22 1.11 0.65
H 2.18 -0.37 -0.30
H 0.22 -0.34 3.31
H 0.87 -2.18 0.62

Transition state (Å), 196 kJ/mol above it:
C -2.34 -1.66 -1.55
C -1.09 -1.27 -0.79
O -0.16 -2.14 -0.75
O -1.04 -0.15 -0.25
C 0.96 1.09 -0.44
C 0.27 2.33 -0.06
C 2.00 0.53 0.29
B 1.09 -0.38 1.48
O 0.83 0.42 2.55
O 0.95 -1.66 1.32
H -2.12 -2.44 -2.28
H -2.79 -0.80 -2.02
H -3.05 -2.07 -0.83
H 0.71 0.66 -1.40
H 0.43 2.57 0.99
H 0.70 3.13 -0.67
H -0.79 2.26 -0.28
H 2.48 1.20 1.00
H 2.62 -0.20 -0.20
H 0.33 -0.06 3.21
H 0.52 -1.93 0.30

Product (Å), at -36 kJ/mol:
C -2.09 -1.33 -1.07
C -0.88 -1.62 -0.25
O -0.06 -2.46 -0.51
O -0.81 -0.81 0.83
C 1.06 1.12 -1.00
C 0.14 2.22 -0.59
C 2.16 0.77 -0.32
B 0.28 -0.83 1.74
O 0.26 0.13 2.70
O 1.27 -1.73 1.71
H -2.06 -1.90 -1.99
H -2.16 -0.26 -1.27
H -2.98 -1.61 -0.49
H 0.80 0.58 -1.90
H 0.51 2.73 0.30
H 0.03 2.96 -1.38
H -0.86 1.84 -0.37
H 2.44 1.28 0.58
H 2.78 -0.05 -0.66
H -0.50 0.71 2.62
H 1.15 -2.31 0.95

Bond lengths, start to saddle to product (Å; atoms in order): O4–C5 1.46, 2.36, 3.25; C7–B8 1.58, 1.75, 3.21; O4–B8 2.79, 2.76, 1.42


C=C[C@]1(C)OCC[C@@H]1[SiH3] → C[C@H]1[C@@H]2C[C@H]([SiH3])[C@@]1(C)O2

Reactant (Å):
C -0.20 2.55 -0.40
C 0.56 1.49 -0.12
C 0.35 0.11 -0.70
C 1.55 -0.31 -1.51
O -0.79 0.10 -1.57
C -1.97 -0.24 -0.84
C -1.52 -0.60 0.58
C -0.03 -0.90 0.40
Si 0.95 -0.89 1.99
H -1.03 2.46 -1.08
H 0.01 3.51 0.04
H 1.41 1.60 0.54
H 1.40 -1.31 -1.91
H 2.45 -0.32 -0.89
H 1.71 0.38 -2.33
H -2.66 0.61 -0.85
H -2.44 -1.08 -1.34
H -1.66 0.26 1.25
H -2.08 -1.44 0.99
H 0.07 -1.89 -0.05
H 2.40 -0.89 1.71
H 0.62 -2.10 2.77
H 0.63 0.30 2.81

Transition state (Å), 276 kJ/mol above it:
C -0.71 2.26 -0.58
C 0.37 1.44 -0.12
C 0.40 0.03 -0.70
C 1.61 -0.29 -1.53
O -0.77 -0.12 -1.56
C -1.86 -0.15 -0.74
C -1.44 -0.59 0.63
C 0.04 -0.98 0.40
Si 1.08 -1.05 1.96
H -0.75 2.38 -1.67
H -0.83 3.21 -0.06
H 0.71 1.56 0.90
H 1.53 -1.30 -1.94
H 2.51 -0.23 -0.92
H 1.70 0.42 -2.34
H -1.69 1.59 -0.46
H -2.78 -0.42 -1.24
H -1.46 0.26 1.32
H -2.06 -1.38 1.04
H 0.09 -1.98 -0.06
H 2.52 -1.12 1.62
H 0.71 -2.27 2.71
H 0.85 0.12 2.82

Product (Å), at 25 kJ/mol:
C -0.56 2.29 -1.03
C -0.49 1.11 -0.08
C 0.16 -0.17 -0.67
C 1.35 -0.17 -1.58
O -1.12 -0.44 -1.35
C -1.69 0.16 -0.15
C -1.38 -0.90 0.92
C 0.09 -1.18 0.49
Si 1.34 -1.03 1.88
H 0.43 2.74 -1.16
H -1.22 3.06 -0.63
H -0.16 1.40 0.91
H 1.45 -1.15 -2.04
H 2.26 0.04 -1.02
H 1.24 0.57 -2.36
H -0.93 1.99 -2.00
H -2.72 0.50 -0.27
H -1.49 -0.50 1.93
H -2.02 -1.77 0.82
H 0.18 -2.18 0.07
H 2.73 -1.14 1.38
H 1.11 -2.10 2.87
H 1.20 0.27 2.57

Bond lengths, start to saddle to product (Å; atoms in order): C6–H16 1.09, 1.77, 2.71; C1–H16 3.17, 1.19, 1.09; C2–C6 3.15, 2.81, 1.54